Isomers by computed energy, kcal/mol (electronic energies, gas phase; best shapes found; machine-learned potential, ±0.6 kcal/mol)

CC/N=C/O[SiH2]ON  0.0
CC/N=C/ON[SiH2]O  9.0
CCNC1ON[SiH2]O1  13.7

---

N#C/N=C1\CCOP1S  0.0
N#C/N=C1\CCO[PH]1=S  0.1
N=C=NC1=CCOP1S  3.6
N#CNC1=P(=S)OCC1  13.7
N#C/N=C(\CCO)P=S  23.7

---

C[Si](C)(C)CC#N  0.0
[C-]#[N+]C[Si](C)(C)C  26.4
C[Si](C)(C)C1C=N1  50.4
C[Si](C)(C)N1C=C1  75.7

---

CO[C@]1(Cl)CO[C@@H](C(C)=O)C1  0.0
COC(Cl)(/C=C/C(C)=O)CO  8.2
C=C(O)/C=C/C(Cl)(CO)OC  17.6
CO[C@]1(Cl)CO[C@@H]1CC(C)=O  18.1

---

C=CC(=C)SC#N  0.0
N#CS[C@@]12C[C@@H]1C2  25.7
S=C=NCC1=CC1  30.3
N#CSCC1=CC1  33.8

---

CC1=CC(N)(CS)CCN1  0.0
CCN/C(C)=C\C(=N)CS  6.0
C[C@H]1NCC[C@]2(CS)N[C@H]12  19.6